Isomers, calculated energies in kcal/mol (electronic energies, gas phase; best shapes found; ±0.4 kcal/mol)

CO[C@]1(C)COC[C@]1(C)O  0.0
COCC(C)(OC)C(C)=O  7.3
COCC(C)(CC=O)OC  13.1
C=C(O)C(C)(COC)OC  18.1